Calculated reactions, lowest barriers found (gas phase, electronic energies; products apart; closed-shell steps only; from a machine-learned potential)

Reactant: COC1OCC(=O)O1
Product: COC=O.O=C1CO1
Barrier: 2.07 ± 0.01 eV
Reaction energy: 1.48 ± 0.01 eV

Reactant: COC1OCC(=O)O1
Product: COC(=O)COC=O
Barrier: 2.25 ± 0.02 eV
Reaction energy: -0.38 ± 0.01 eV

Reactant: COC1OCC(=O)O1
Product: COC(=O)OCC=O
Barrier: 3.02 ± 0.01 eV
Reaction energy: -0.04 ± 0.01 eV

Reactant: COC1OCC(=O)O1
Product: COC1OC=C(O)O1
Barrier: 3.73 ± 0.01 eV
Reaction energy: 1.26 ± 0.01 eV

Reactant: COC1OCC(=O)O1
Product: O=C1COC(O)OC1
Barrier: 3.92 ± 0.01 eV
Reaction energy: 0.36 ± 0.01 eV

Reactant: COC1OCC(=O)O1
Product: O[C@]12CO[C@H](OC1)O2
Barrier: 3.99 ± 0.02 eV
Reaction energy: 0.51 ± 0.01 eV


Reactant: C=C1OCNN=C1C
Product: C=N/N=C(/C)C(=C)O
Barrier: 2.05 ± 0.02 eV
Reaction energy: 0.24 ± 0.02 eV

Reactant: C=C1OCNN=C1C
Product: C=N/N=C(/C)C(C)=O
Barrier: 2.08 ± 0.03 eV
Reaction energy: 0.05 ± 0.02 eV

Reactant: C=C1OCNN=C1C
Product: C=C1OCN=[NH+][C-]1C
Barrier: 2.74 ± 0.03 eV
Reaction energy: 0.74 ± 0.02 eV

Reactant: C=C1OCNN=C1C
Product: C=C=C(C)N=N.C=O
Barrier: 2.88 ± 0.02 eV
Reaction energy: 2.30 ± 0.02 eV

Reactant: C=C1OCNN=C1C
Product: C=C(OC=N)C(C)=N
Barrier: 2.94 ± 0.09 eV
Reaction energy: -0.38 ± 0.02 eV

Reactant: C=C1OCNN=C1C
Product: C#C/C(C)=N\NCO
Barrier: 3.63 ± 0.02 eV
Reaction energy: 1.24 ± 0.02 eV


Reactant: C=CN1CC(C)(C)C1C
Product: C=CC(C)(C)C/N=C/C
Barrier: 1.95 ± 0.03 eV
Reaction energy: -0.26 ± 0.03 eV


Reactant: C=C=C1[SiH2]B(C)C/C1=C/N
Product: C=CC1=C(C=N)CB(C)[SiH2]1
Barrier: 1.07 ± 0.03 eV
Reaction energy: -0.62 ± 0.03 eV